Calculated barriers for different R in [R]c1ccc[nH]1 with hydrogen chloride (addition) (electronic energies, gas phase; relative to separate molecules; lowest routes found; from a machine-learned potential, ±3 kJ/mol)

R = trimethylsilyl: C[Si](C)(C)c1ccc[nH]1.Cl → C[Si](C)(C)C1=CCC(Cl)N1

| R | barrier (kJ/mol) | reaction energy (kJ/mol) |
|---|---|---|
| 2-hydroxyethyl | 74 | 4 |
| cyclopropyl | 96 | 3 |
| tert-butyl | 98 | 3 |
| trimethylsilyl | 105 | 14 |
| hydroxy | 106 | -8 |
| methylthio | 107 | 12 |
| propargyl | 107 | 5 |
| carboxymethyl | 113 | 9 |
| fluoromethyl | 114 | 9 |
| propynyl | 116 | 14 |
| fluoro | 120 | -4 |
| bromo | 123 | 7 |
| methoxymethyl | 123 | 9 |
| methoxycarbonyl | 132 | 26 |
| trifluoromethyl | 134 | 16 |
| cyano | 143 | 23 |
| nitro | 147 | 25 |
| acetyl | 147 | 27 |